Loss of methanol: 6 computed examples (gas phase, electronic energies; products apart; closed-shell steps only; from a machine-learned potential)

barrier, reaction energy in kJ/mol
- CCCC(O)(S)OC → CCCC(O)=S.CO: 136 ± 2, 22 ± 2
- COC(C)(O)CN → CC(=O)CN.CO: 196 ± 2, 61 ± 2
- COC(O)(S)CCCO → CO.O=C(S)CCCO: 185 ± 3, 13 ± 3
- COC(O)(COC(F)(F)F)C1CC1 → CO.OC(COC(F)(F)F)=C1CC1: 319 ± 4, 141 ± 4
- COC(O)([SiH3])CNC(C)=O → CC(=O)NCC(=O)[SiH3].CO: 189 ± 3, 51 ± 3
- CC#CC(C)(O)OC → C=C=C=C(C)O.CO: 282 ± 1, 114 ± 2